Isomers, calculated energies in kcal/mol (electronic energies, gas phase; best shapes found; ±0.6 kcal/mol)

C/C=C1\O[SiH2][C@@H]2C[C@H]12 < C=CC(=O)[C@H]1C[C@H]1[SiH3] < C=C/C(O)=C/C=C\[SiH3] < C=C/C(O)=C1\CC1[SiH3] < C=C/C(O)=C/CC=[SiH2]
0.0, 36.0, 37.0, 55.5, 59.9

---

O=C1CCNCS1 < O=CNCCC=S < S=C1CCNCO1 < SC1=CCNCO1
0.0, 7.1, 11.6, 18.6

---

C=C1SCN(C)C1(C)Cl < CC1=C(CCl)SCN1C < C=CC(C)(Cl)N(C)C=S < C=NC(C)(Cl)C(=S)CC < C=NCS/C(C)=C(\C)Cl < C=NC(C)(Cl)C(=C)SC
0.0, 2.8, 7.5, 10.8, 15.6, 15.8

---

CC#CC1C=CNCN1 < C=NC(C#CC)/C=C\N < C=N[C@H]1/C(=C\C)[C@@H]1C=N < N/C=C\C1C#CCCN1 < C=C=C1[C@H](CN)[C@H]1N=C
0.0, 10.4, 14.2, 31.1, 32.4